Computed reactions, easiest found (gas phase, electronic energies; products apart; machine-learned potential)

product, reaction energy, barrier (kJ/mol)

N#CCC(=O)C(=O)C#N
N#C/C=C1/OC1(O)C#N	130 ± 3	229 ± 3
N#C/C=C(/O)C(=O)C#N	-1 ± 3	283 ± 3  ([1,3] hydrogen shift)
N#CC(=O)C(=O)C=C=N	61 ± 3	330 ± 3

C[N+](C)=CO[O-]
CN(C)C1OO1	-75 ± 2	18 ± 2  (ring closure (ring of 3))
CN1CC1OO	-25 ± 2	174 ± 2

C=CC(=C)C(OC)C(C)=O
C=C/C(C)=C\C(C)=O.C=O	26 ± 2	228 ± 2  (loss of formaldehyde)
C=C[C@]1(C)CC(=O)[C@@H]1OC	30 ± 2	261 ± 9
C=C1CCOC(=C)C1OC	19 ± 2	276 ± 2
C=C=CCO/C(C)=C\OC	159 ± 2	282 ± 2  ([3,3] sigmatropic shift)
CO[C@H]1C2=CCO[C@]1(C)C2	235 ± 2	294 ± 2
C/C=C1\CCOC1C(C)=O	-83 ± 2	295 ± 9
CO[C@H]1C2=CCO[C@@]1(C)C2	243 ± 2	297 ± 2
C=C1[C@H](C(C)=O)OC[C@@H]1C	-79 ± 2	300 ± 9